Computed reactions and barriers (electronic energies, gas phase; from a machine-learned potential, ±3 kJ/mol)

reactant: O=CC[C@H]1[C@H:1]2[CH2:2][NH:3][C@@:4]12F
product: O=CCC([CH:1]=[CH2:2])[C:4](F)=[NH:3]
bonds: broken C1–C4, C2–N3
barrier: 133 kJ/mol
reaction energy: -131 kJ/mol

reactant: F[C@]12[C@H](C[NH:3]1)[C@@H]2C[CH:2]=[O:1]
product: F[C@]12[C@@H]3C[N:3]1[C@@H:2]([OH:1])C[C@@H]32
bonds: broken N3–H4; formed O1–H4, C2–N3
barrier: 223 kJ/mol
reaction energy: -19 kJ/mol

reactant: F[C@@]12NC[C@@H]1[C@@H]2[CH2:2]C=[O:1]
product: F[C@@]12NC[C@@H]1[C@@H]2/[CH:2]=C/[OH:1]
bonds: broken C2–H3; formed O1–H3
barrier: 293 kJ/mol
reaction energy: +33 kJ/mol